Computed activation energies (gas phase, no zero-point energy)

Start: [NH-]/C=C/C=C1/C2O[S+]12
1. N=C/C=C/C(=S)C=O; Ea = 95 ± 9 kJ/mol

---

Start: C#CC(CN)N(O)C(=S)CO
1. C#C/C=C\N.OC/C(S)=N\O; Ea = 225 ± 3 kJ/mol
2. OCC(=S)N(O)C1C=CNC1; Ea = 378 ± 9 kJ/mol

---

Start: C=C1CCC(C)=C=C1SC
1. C=[S+][C-]1C=C(C)CCC1=C; Ea = 93 ± 3 kJ/mol  ([1,4] hydrogen shift)
2. C=C1CCC2(C)C(SC)=C12; Ea = 192 ± 3 kJ/mol
3. C=C1C=C(SC)C(=C)CC1; Ea = 210 ± 3 kJ/mol  ([1,3] hydrogen shift)
4. C=C1C#CC(C)CC1.C=S; Ea = 270 ± 3 kJ/mol
5. C=C1CC=C(C)C=C1SC; Ea = 375 ± 9 kJ/mol  ([1,3] hydrogen shift)

---

Start: C/C(=C\CS)N(CN)CBr
1. C=CC(=C)N(CN)CBr.S; Ea = 195 ± 3 kJ/mol  (loss of hydrogen sulfide)
2. CC1(N(CN)CBr)CCS1; Ea = 197 ± 3 kJ/mol
3. C[C@H]([C@H]1CS1)N(CN)CBr; Ea = 263 ± 9 kJ/mol
4. C/C(=C\CS)NCBr.C=N; Ea = 282 ± 3 kJ/mol